Computed reactions, easiest found (gas phase, no zero-point energy; products apart)

COCC(F)(CO)OCCl

| product | barrier (kJ/mol) | reaction energy (kJ/mol) | kind |
|---|---|---|---|
| CO/C=C(/CO)OCCl.F | 215 ± 3 | 73 ± 3 | loss of hydrogen fluoride |
| COC/C(=C\O)OCCl.F | 246 ± 3 | 91 ± 3 | loss of hydrogen fluoride |
| CO/C=C(\CO)OCCl.F | 270 ± 3 | 82 ± 3 | loss of hydrogen fluoride |
| COC/C(F)=C/O.OCCl | 317 ± 3 | 82 ± 3 |  |
| COCC(=O)CO.FCCl | 326 ± 3 | 42 ± 3 |  |
| COCC(O)(F)COCCl | 364 ± 3 | -26 ± 3 |  |
| COCC(F)CO.O=CCl | 412 ± 9 | 27 ± 3 |  |